Isomers, calculated energies in kcal/mol (gas phase, electronic energies; best shapes found)

CP1=NC=[NH+]C=1[O-] < CP1=NC=NC=1O < C/P=N/CN=C=O < CC([O-])=P#[N+]C=N < C[NH+]1C=NP=C1[O-]
0.0, 10.5 ± 0.5, 24.9 ± 0.5, 41.4 ± 0.5, 43.2 ± 0.5

NC(=O)/C(O)=C/C(=O)Cl < NC(=O)C(=O)CC(=O)Cl < NC(=O)C(=O)/C=C(\O)Cl < N=C(O)C(=O)CC(=O)Cl < [NH2+]=C(O)/C([O-])=C/C(=O)Cl
0.0, 2.6 ± 0.6, 6.0 ± 0.6, 16.4 ± 0.6, 31.1 ± 0.7

CSC(=O)CC(=O)Br < CS/C(O)=C/C(=O)Br < CSC(=O)/C=C(\O)Br < COC(=S)CC(=O)Br < CSC(=O)C(Br)C=O < CSC(=O)/C=C(/O)Br
0.0, 4.0 ± 0.6, 5.3 ± 0.6, 12.7 ± 0.6, 12.8 ± 0.6, 15.2 ± 0.6

CC(F)(S)CC#N < CC(F)(C#N)CS < CC(S)(C#N)CF < CC1(CF)SC1=N
0.0, 4.1 ± 0.5, 6.3 ± 0.5, 21.3 ± 0.5

O=C1C[C@@H]2CSN[C@@]1(Cl)O2 < C=C1O[C@@H]2CSN[C@@]1(Cl)O2 < C=C(O)/C(Cl)=N/SCC=O < C=C(O)C(=N)OC(Cl)C=S < C=C(O)C1(Cl)NSC=CO1
0.0, 14.0 ± 0.7, 19.4 ± 0.7, 23.2 ± 0.7, 23.4 ± 0.7

CO/C(Cl)=C(\C=S)CCl < CO[C@@]1(Cl)[C@H](C=S)[C@@H]1Cl < CO[C@@]1(Cl)/C(=C/S)[C@@H]1Cl
0.0, 16.1 ± 0.6, 27.1 ± 0.6

C[SiH2]C1=NC(=C=C=O)C=N1 < C[SiH2]n1c#[n+]cc1C#C[O-] < C[SiH2]C1=NC(C=C=O)=C=N1
0.0, 25.1 ± 0.7, 41.9 ± 2.1

CS(=O)(=O)C(=O)CC(=O)c1ccccc1 < C=S(=O)(O)C(=O)CC(=O)c1ccccc1 < C=S1(=O)OC(O)(c2ccccc2)CC1=O
0.0, 42.7 ± 1.1, 46.4 ± 1.1

O=C1CC(O)c2ccsc21 < O=C(/C=C\O)c1cccs1 < O=C/C=C(\O)c1cccs1 < O=CCC(=O)c1cccs1 < O=C1C=COC12CC=CS2 < O=C1C=CO[C@@H]2C=CS[C@H]12
0.0, 1.2 ± 0.7, 2.8 ± 0.7, 6.3 ± 0.7, 20.2 ± 0.7, 21.4 ± 0.7

N#CCC1(O)CC=CC(=O)C1 < N#CCC1=CC(=O)CCCO1 < C=CCC(=O)CC(=O)CC#N < C=CCC(=O)C/C(O)=C\C#N < C=CC/C(O)=C\C(=O)CC#N
0.0, 11.9 ± 0.8, 14.2 ± 0.8, 16.9 ± 0.8, 19.8 ± 0.8